Easiest reactions found, calculated (gas phase, electronic energies; reactants and products apart; closed-shell steps only; machine-learned potential, ±2 kJ/mol)

# C#Cc1ccco1.[CH2-][S+](C)C

| product | barrier (kJ/mol) | reaction energy (kJ/mol) |
|---|---|---|
| [CH-]=C=C1C=CC(C[S+](C)C)O1 | 97 | 48 |

* * *

# COSC(C)[SiH2]C

| product | barrier (kJ/mol) | reaction energy (kJ/mol) |
|---|---|---|
| CC=S.CO[SiH2]C | 119 | -71 |
| CO.C[SiH2]C(C)=S | 222 | 25 |
| C/C=[SiH]/C.COS | 253 | 196 |
| CO[SH+][C-](C)[SiH2]C | 272 | 132 |
| COSCC[SiH2]C | 396 | 7 |

* * *

# C/N=C(/C)C(F)F

| product | barrier (kJ/mol) | reaction energy (kJ/mol) |
|---|---|---|
| C=C(NC)C(F)F | 278 | -5 |
| C=[NH+][C-](C)C(F)F | 289 | 101 |
| C=NC(C)=C(F)F.[H][H] | 301 | 169 |
| C=N/C(C)=C/F.F | 308 | 74 |
| CN1[C@H](F)[C@@]1(C)F | 323 | 60 |
| C=NC(C)C(F)F | 335 | -11 |
| C=NC(=C)C(F)F.[H][H] | 369 | 147 |

* * *

# C/N=C(/C)P(C)C

| product | barrier (kJ/mol) | reaction energy (kJ/mol) |
|---|---|---|
| C=C(NC)P(C)C | 274 | 5 |
| C.C=N/C(C)=P/C | 308 | 95 |